Computed reactant, transition state and product (gas phase, electronic energies; ±0.6 kcal/mol)

C=NC(C)(O)N=C1CC1 → C=NC(C)=O.N=C1CC1

19
reactant, positions in Å
C 1.380 -1.910 -1.300
N 0.491 -1.136 -0.832
C 0.878 0.245 -0.537
C 0.065 1.162 -1.428
O 2.238 0.521 -0.760
N 0.648 0.469 0.891
C -0.519 0.306 1.330
C -1.922 -0.057 1.134
C -1.345 0.294 2.531
H 1.099 -2.932 -1.525
H 2.403 -1.590 -1.485
H 0.242 2.194 -1.134
H 0.389 1.026 -2.459
H -0.992 0.926 -1.353
H 2.642 0.553 0.112
H -2.143 -1.092 0.917
H -2.589 0.666 0.684
H -1.641 1.241 2.961
H -1.204 -0.512 3.236

19
transition state, 40.3 kcal/mol above the reactant
C 1.353 -1.937 -1.446
N 0.425 -1.163 -1.058
C 0.877 0.217 -0.791
C 0.078 1.161 -1.668
O 2.191 0.460 -0.684
N 0.579 0.458 0.697
C -0.462 0.308 1.377
C -1.871 -0.050 1.388
C -1.104 0.309 2.683
H 1.105 -2.966 -1.682
H 2.381 -1.587 -1.537
H 0.287 2.187 -1.374
H 0.401 1.020 -2.697
H -0.990 0.957 -1.604
H 1.739 0.641 0.658
H -2.117 -1.086 1.208
H -2.580 0.674 1.011
H -1.318 1.265 3.141
H -0.856 -0.491 3.363

19
product, +5.2 kcal/mol relative to the reactant
C 1.815 -2.091 -1.872
N 0.921 -1.232 -1.601
C 1.352 0.115 -1.477
C 0.570 1.079 -2.313
O 2.219 0.434 -0.697
N -0.458 1.212 0.842
C -1.089 0.640 1.770
C -2.396 0.161 2.200
C -1.131 0.003 3.091
H 1.535 -3.136 -1.942
H 2.859 -1.823 -2.036
H 1.137 1.997 -2.434
H 0.312 0.646 -3.276
H -0.351 1.296 -1.771
H 0.532 1.286 1.079
H -2.792 -0.734 1.742
H -3.135 0.885 2.514
H -1.062 0.631 3.968
H -0.722 -0.991 3.198

Bond lengths, start to saddle to product (Å; atoms in order): C3-N6 1.46, 1.54, 3.14; O5-H15 0.96, 1.43, 2.59; N6-H15 2.14, 1.17, 1.02